Computed reactions, easiest found (electronic energies, gas phase; closed-shell steps only; ±0.4 kcal/mol)

reaction, reaction energy, barrier (kcal/mol)
CC1(C)CC(=O)OC1=O>>CC(C)(C=C=O)C(=O)O  25.9  66.2
CC1(C)CC(=O)OC1=O>>CC1(C)C=C(O)OC1=O  21.4  80.3
CC1(C)CC(=O)OC1=O>>C=C(O)OC(=O)C(=C)C  39.4  82.5
CC1(C)CC(=O)OC1=O>>C[C@@]12CC(=O)O[C@]1(O)C2  32.3  90.5
CC1(C)CC(=O)OC1=O>>C[C@]12C[C@](O)(C1)OC2=O  33.2  104.1